[R]CC(=O)N=[N+]=[N-] ([1,4] shift of a group): calculated barriers against R (electronic energies, gas phase; closed-shell steps only; lowest routes found; ±0.03 eV)

R = acetoxy: CC(=O)OCC(=O)N=[N+]=[N-] → CC(=O)OC/N=N\N=C=O

R,barrier relative to R = H / eV,reaction energy / eV
H,0.00,0.81
tert-butyl,0.09,0.70
methoxymethyl,0.11,0.79
acetoxy,0.03,0.69
chloromethyl,0.02,0.79
methyl,0.03,0.76
chloro,-0.08,0.72
formyl,-0.13,0.79
acetyl,-0.08,0.78
methoxycarbonyl,-0.05,0.81
isopropyl,0.02,0.74
ethyl,0.01,0.75
(R = H: 3.22 eV)